Calculated reactions, lowest barriers found (electronic energies, gas phase; reactants and products apart)

Reactions of CC1=C(O)C2=CC2S1
  CC(=S)C(O)=C1C=C1   activation energy 19.2 ± 0.6 kcal/mol, reaction energy -2.9 ± 0.6 kcal/mol  (ring opening)
  C=C1SC2CC2=C1O   activation energy 58.0 ± 0.6 kcal/mol, reaction energy -9.7 ± 0.6 kcal/mol  ([1,5] hydrogen shift)

Reactions of ClCOc1cnn[nH]1.N=C1NC1S
  S[C@@H]1N[C@]12N[C@@]1(OCCl)C=NN2N1   activation energy 32.8 ± 0.9 kcal/mol, reaction energy 7.8 ± 0.9 kcal/mol  ([4+2] cycloaddition)
  N=C1[C@@H](S)N1[C@]1(OCCl)CN=NN1   activation energy 50.3 ± 0.9 kcal/mol, reaction energy -3.2 ± 0.9 kcal/mol  (addition)

Reactions of CCN1NCCC1O
  CCNNCCC=O   activation energy 38.8 ± 0.6 kcal/mol, reaction energy 10.7 ± 0.6 kcal/mol
  CCNN(C=O)CC   activation energy 72.7 ± 0.6 kcal/mol, reaction energy -7.2 ± 0.6 kcal/mol

Reactions of CC#Cc1ccco1.O=CO
  CC#C[C@@]12C=C[C@@H](O1)[C@H](O)O2   activation energy 38.9 ± 0.4 kcal/mol, reaction energy 22.9 ± 0.4 kcal/mol  ([4+2] cycloaddition)
  CC#C[C@@H]1C=C[C@@H](C(=O)O)O1   activation energy 51.7 ± 0.4 kcal/mol, reaction energy -1.2 ± 0.4 kcal/mol  (addition)
  CC#CC1(C(=O)O)C=CCO1   activation energy 51.7 ± 0.5 kcal/mol, reaction energy 0.8 ± 0.4 kcal/mol  (addition)
  CC(=C=C1CC=CO1)C(=O)O   activation energy 60.2 ± 0.5 kcal/mol, reaction energy -7.9 ± 0.5 kcal/mol  (addition)

Reactions of CC[C@@]1(O)OC=N[C@H]1O
  CCC(=O)C(O)NC=O   activation energy 39.3 ± 0.6 kcal/mol, reaction energy -10.1 ± 0.7 kcal/mol
  CCC(=O)C(O)/N=C\O   activation energy 43.2 ± 0.7 kcal/mol, reaction energy 0.7 ± 0.7 kcal/mol
  CC[C@]1(O)[C@H](O)N1C=O   activation energy 48.8 ± 0.6 kcal/mol, reaction energy 21.2 ± 0.7 kcal/mol  ([1,3] shift of a group)
  CCC(O)(C=O)OC=N   activation energy 49.5 ± 0.6 kcal/mol, reaction energy 8.4 ± 0.7 kcal/mol

Reactions of COCC=O.c1ccncc1
  COC[C@@H]1O[C@H]2C=C[C@@H]1C=N2   activation energy 33.0 ± 0.8 kcal/mol, reaction energy 11.6 ± 0.8 kcal/mol  ([4+2] cycloaddition)
  COC[C@@H]1O[C@H]2C=C[C@@H]1N=C2   activation energy 35.3 ± 0.8 kcal/mol, reaction energy 14.3 ± 0.8 kcal/mol  ([4+2] cycloaddition)
  COCC1OC2C=CN1C=C2   activation energy 50.2 ± 0.8 kcal/mol, reaction energy 33.1 ± 0.8 kcal/mol  ([4+2] cycloaddition)
  CO/C=C\OC1C=CC=NC1   activation energy 54.0 ± 0.8 kcal/mol, reaction energy 25.2 ± 0.8 kcal/mol  (addition)
  CO/C=C/OC1C=CC=NC1   activation energy 54.9 ± 0.8 kcal/mol, reaction energy 27.4 ± 0.8 kcal/mol  (addition)
  CO/C=C/OC1C=NC=CC1   activation energy 56.6 ± 0.8 kcal/mol, reaction energy 26.2 ± 0.8 kcal/mol  (addition)
  CO[C@@H](C=O)[C@@H]1C=CCC=N1   activation energy 59.7 ± 2.1 kcal/mol, reaction energy 6.7 ± 0.8 kcal/mol  (addition)
  COCC(=O)N1C=CCC=C1   activation energy 65.0 ± 0.9 kcal/mol, reaction energy -9.2 ± 0.8 kcal/mol  (addition)
  COCC(=O)C1C=CNC=C1   activation energy 68.8 ± 0.9 kcal/mol, reaction energy 1.1 ± 0.8 kcal/mol  (addition)

Reactions of Cc1ccc(C=O)cc1.[SiH4]
  Cc1ccc(CO[SiH3])cc1   activation energy 36.7 ± 0.7 kcal/mol, reaction energy -36.9 ± 0.7 kcal/mol  (addition)
  CC1=CC/C(=C\O[SiH3])C=C1   activation energy 38.8 ± 0.7 kcal/mol, reaction energy -11.5 ± 0.7 kcal/mol  (addition)
  CC1=CC([SiH3])/C(=C\O)C=C1   activation energy 46.2 ± 0.7 kcal/mol, reaction energy 8.7 ± 0.7 kcal/mol  (addition)
  CC1=CCC(C=O)=CC1[SiH3]   activation energy 47.4 ± 0.7 kcal/mol, reaction energy 1.2 ± 0.7 kcal/mol  (addition)
  CC1=CC([SiH3])C(C=O)=CC1   activation energy 47.6 ± 0.7 kcal/mol, reaction energy 1.2 ± 0.7 kcal/mol  (addition)
  C[C@]1([SiH3])C=C[C@H](C=O)C=C1   activation energy 52.2 ± 0.7 kcal/mol, reaction energy 11.5 ± 0.7 kcal/mol  (addition)

Reactions of COC(=O)c1ccco1.c1cc[nH]c1
  COC(=O)[C@@]12C=C[C@@H](O1)[C@H]1NC=C[C@H]12   activation energy 34.2 ± 1.0 kcal/mol, reaction energy 12.2 ± 1.0 kcal/mol  ([4+2] cycloaddition)
  CO[C@@](O)(c1ccco1)[C@@H]1C=CN=C1   activation energy 49.4 ± 1.0 kcal/mol, reaction energy 22.6 ± 1.0 kcal/mol  (addition)
  COC1=C2OC=C[C@@H]2[C@@H]2C=CN[C@@H]2O1   activation energy 52.7 ± 1.0 kcal/mol, reaction energy 34.2 ± 1.0 kcal/mol  ([4+2] cycloaddition)
  COC(=O)C1(c2ccc[nH]2)C=CCO1   activation energy 53.5 ± 1.0 kcal/mol, reaction energy -3.4 ± 1.0 kcal/mol  (addition)
  COC1=C2OC=C[C@@H]2[C@H]2C=CN[C@H]2O1   activation energy 53.6 ± 1.0 kcal/mol, reaction energy 35.4 ± 1.0 kcal/mol  ([4+2] cycloaddition)
  COC(=O)[C@@H]1C=C[C@@H](c2cc[nH]c2)O1   activation energy 54.4 ± 1.0 kcal/mol, reaction energy -2.5 ± 1.0 kcal/mol  (addition)
  COC(=O)c1ccc(C2C=CCN2)o1   activation energy 57.0 ± 1.0 kcal/mol, reaction energy 2.0 ± 1.0 kcal/mol  (addition)

Reactions of C=O.CS
  CSCO   activation energy 33.2 ± 0.3 kcal/mol, reaction energy -19.5 ± 0.3 kcal/mol  (addition)
  CSC=O.[H][H]   activation energy 58.7 ± 0.3 kcal/mol, reaction energy -2.1 ± 0.3 kcal/mol
  COCS   activation energy 67.5 ± 0.3 kcal/mol, reaction energy -9.9 ± 0.3 kcal/mol
  OCCS   activation energy 74.8 ± 0.3 kcal/mol, reaction energy -20.6 ± 0.3 kcal/mol  (addition)
  O=CCS.[H][H]   activation energy 80.0 ± 0.3 kcal/mol, reaction energy 5.8 ± 0.3 kcal/mol

Reactions of O=Cc1ccncc1.S
  O=CC1=CC(S)NC=C1   activation energy 29.9 ± 0.7 kcal/mol, reaction energy 5.1 ± 0.6 kcal/mol  (addition)
  OC(S)c1ccncc1   activation energy 35.3 ± 0.6 kcal/mol, reaction energy -10.1 ± 0.6 kcal/mol  (addition)
  O=CC1(S)C=CNC=C1   activation energy 56.0 ± 0.7 kcal/mol, reaction energy 8.3 ± 0.7 kcal/mol  (addition)
  O=CC1(S)C=CN=CC1   activation energy 56.8 ± 0.6 kcal/mol, reaction energy 13.9 ± 0.6 kcal/mol  (addition)
  O=CC1=CC=NCC1S   activation energy 64.1 ± 2.1 kcal/mol, reaction energy 9.8 ± 0.6 kcal/mol  (addition)

Reactions of O=C(O)Cc1ccco1.c1ccoc1
  O=C(O)C[C@@]12C=C[C@@H](O1)[C@H]1OC=C[C@H]12   activation energy 30.3 ± 0.6 kcal/mol, reaction energy -1.4 ± 0.6 kcal/mol  ([4+2] cycloaddition)
  O=C(O)CC1=C[C@@H]2[C@H](O1)[C@@H]1C=C[C@H]2O1   activation energy 30.5 ± 0.6 kcal/mol, reaction energy 1.2 ± 0.6 kcal/mol  ([4+2] cycloaddition)
  O=C(O)CC1(c2ccco2)C=CCO1   activation energy 50.9 ± 0.6 kcal/mol, reaction energy -5.4 ± 0.6 kcal/mol  (addition)

Reactions of C=C(OC)SC(C)(O)COC
  COC(C)=S.COCC(C)=O   activation energy 25.9 ± 0.8 kcal/mol, reaction energy -4.4 ± 0.8 kcal/mol
  CO/C=C(/C)O.COC(C)=S   activation energy 45.3 ± 0.8 kcal/mol, reaction energy 2.4 ± 0.8 kcal/mol
  C=C(S)OC.COCC(C)=O   activation energy 48.7 ± 0.8 kcal/mol, reaction energy 13.5 ± 0.8 kcal/mol
  CCC(=O)SC(C)(O)COC   activation energy 68.1 ± 0.8 kcal/mol, reaction energy -31.3 ± 0.8 kcal/mol  ([1,3] shift of a group)
  C#CSC(C)(O)COC.CO   activation energy 81.6 ± 0.8 kcal/mol, reaction energy 33.3 ± 0.8 kcal/mol  (loss of methanol)